Easiest reactions found, calculated (gas phase, electronic energies)

reactant: NOCC1(N(O)PO)SC1=S
product: OPN(O)[C@@]12CO[NH2+][C@]1([S-])S2
barrier: 18.4 ± 0.8 kcal/mol
reaction energy: 1.1 ± 0.8 kcal/mol

reactant: NOCC1(N(O)PO)SC1=S
product: NOCC1(N=[PH](O)O)SC1=S
barrier: 46.1 ± 2.2 kcal/mol
reaction energy: -67.0 ± 0.8 kcal/mol

reactant: NOCC1(N(O)PO)SC1=S
product: NOCC1(S)C(=S)ON1PO
barrier: 47.1 ± 0.8 kcal/mol
reaction energy: -4.7 ± 0.8 kcal/mol